Calculated relative energies of isomers, kcal/mol (electronic energies, gas phase; best shapes found; from a machine-learned potential)

CC[C@@H]1CCC(=N)[C@@H]1Br  0
CC[C@@]1(C)CC(=N)[C@@H]1Br  17 ± 1
C=C(N)C(Br)C(=C)CC  19 ± 1
[CH-]=C([NH3+])C(Br)C(=C)CC  90 ± 1

---

CCC1(Br)C=CCC1  0
C/C=C1\CCCC1Br  1 ± 1
C=CC/C(=C/Br)CC  22 ± 1
C=C1C[C@H](Br)[C@@H]1CC  24 ± 1
CC[C@@]12C[C@@H]1C[C@@H]2Br  28 ± 1

---

C=C(O)/N=C/NC=O  0
N=C1C=NC(O)CO1  7 ± 1
OC1COC=NC=N1  12 ± 1
O=C1CO[C@H]2N[C@H]2N1  13 ± 1
OC1=N[C@@H]2N[C@@H]2OC1  22 ± 1
OC/C(O)=N\C1C=N1  43 ± 1

---

CC/C(C#N)=C/CN  0
CC[C@@]1(C#N)C[C@@H]1N  6 ± 1
N#CC1(CCN)CC1  9 ± 1
CC[C@@H](C#N)[C@@H]1CN1  12 ± 1
CCC(=C=N)/C=C/N  22 ± 1
CCC1(/C=C/N)C=N1  39 ± 1
CCC(=C=N)C1CN1  40 ± 1
CC/C(C#N)=[C-]/C[NH3+]  62 ± 1

---

SC1=CNCCC1  0
S=C1CCCNC1  3 ± 1
CC1CNCC1=S  5 ± 1
SC1=CCCNC1  5 ± 1
C=NCC(=S)CC  20 ± 1
SC12CCCN1C2  22 ± 1
C=NCCCC=S  23 ± 1
C=CCNCC=S  31 ± 1
[S-][C@@]12C[NH2+]C[C@@H]1C2  51 ± 1

---

O=N/C=N\C(F)=N/C/C=N/Br  0
C=CN(Br)/N=C/N=C(/F)N=O  26 ± 2
FC1=N[C@@H]2C[C@@H]3N1ON2N3Br  28 ± 2
C=CN(Br)N1C=NC(F)=NO1  32 ± 2

---

C[C@@H]1CC[C@@H](C)NC1  0
C/C=N/CC(C)CC  14 ± 1
C/C=N\CC(C)CC  18 ± 1
C=CCCC(C)NC  26 ± 1

---

C#C/N=C(C(C)=N)/C(C)=N/C  0
C=C1N(C)N[C@@]2(C)[C@@H]3C=N[C@@]132  28 ± 2
C=C1C2=[NH+][C-]=CC2(C)NN1C  43 ± 2
CC1=C2N=C=CC2(C)NN1C  50 ± 2

---

O=C1NC(Br)C=C1F  0
O=C1NC=C(Br)C1F  7 ± 1
O=C1N=C[C@@H](Br)[C@@H]1F  12 ± 1
Oc1[nH]cc(Br)c1F  15 ± 1
N=C/C(Br)=C\C(=O)F  16 ± 1
OC1=NC=C(Br)C1F  20 ± 1
N=C/C(Br)=C(/F)C=O  33 ± 1

---

CC1=NSC(=S)OC1C  0
CC(=O)/C(C)=N\SC=S  11 ± 1
C=C1NSC(=S)OC1C  12 ± 1
C=C1[C@@H](C)O[C@]2(S)SN12  28 ± 1